Computed activation energies (gas phase, no zero-point energy)

Reactions of CS[C@]1(O)C[Si@@H](N)C(O)=N1

| product | barrier (kcal/mol) | kind |
|---|---|---|
| CS[C@]1(O)C[Si@@H](N)C(=O)N1 | 40.7 ± 0.7 | [1,3] hydrogen shift |
| CS.N[SiH]1CC(=O)N=C1O | 42.3 ± 0.7 | loss of methanethiol |
| CSC(=O)C[SiH](N)C(=N)O | 44.7 ± 0.7 |  |
| C=S.N[Si@@H]1CC(O)=N[C@@H]1O | 46.5 ± 0.7 |  |
| CS.N[SiH]1CC(O)=NC1=O | 53.9 ± 0.7 | loss of methanethiol |

Reactions of C1CSC2(C1)CO2

| product | barrier (kcal/mol) | kind |
|---|---|---|
| O=CC1CCCS1 | 42.9 ± 0.5 |  |
| O=C1CCCSC1 | 46.5 ± 0.5 |  |
| OCC1=CCCS1 | 52.9 ± 0.5 |  |
| OC[C@]12C[C@H]1CS2 | 78.6 ± 2.1 |  |
| SCC/C=C1\CO1 | 79.6 ± 0.5 |  |
| SCC/C=C1/CO1 | 80.5 ± 0.5 |  |

Reactions of CS(=O)CC(=S)OCOC(F)(F)F

| product | barrier (kcal/mol) | kind |
|---|---|---|
| C[S+](O)/C=C(/[S-])OCOC(F)(F)F | 43.5 ± 0.9 | [1,3] hydrogen shift |
| C=C(S)OCOC(F)(F)F.C=S=O | 43.5 ± 0.9 |  |
| [CH2-][S+](O)CC(=S)OCOC(F)(F)F | 51.7 ± 0.9 | [1,3] hydrogen shift |
| CS(=O)/C=C(\S)OCOC(F)(F)F | 57.6 ± 0.9 | [1,3] hydrogen shift |